Isomers by computed energy, kcal/mol (gas phase, no zero-point energy; best shapes found; ±0.7 kcal/mol)

COCC(=O)OC(C)CC(C)=O < COCC(=O)OC(C)/C=C(/C)O < COC[C@]1(O)OC(C)=C[C@H](C)O1
0.0, 10.8, 12.3

---

C=C(OC)N(C)C(=S)CC < C=C1SCCC(OC)N1C < C=C(OC)N(C)C(=C)SC < [CH-]=C(SC)[NH+](C)C(=C)OC
0.0, 0.1, 17.3, 82.2

---

C=C(CC)C1(F)NC1=O < C=C(CC)C1(F)OC1=N < C=C(CC)/C(F)=C1/NO1 < C=C(CC)[C@]1(F)[C@@H]2ON21
0.0, 2.1, 49.0, 59.0

---

CCC12CCCN1COC2 < CCC1(COC)CCC=N1 < C/C=C\N=C(\CC)COC
0.0, 7.7, 26.1